Calculated reaction energies (gas phase, electronic energies; products apart; closed-shell steps only; ±0.5 kcal/mol)

# C=C(N)C(C)CF
1. CC(=N)C(C)CF; ΔE -4 kcal/mol  ([1,3] hydrogen shift)
2. C=C(C)C(=C)N.F; ΔE 9 kcal/mol  (loss of hydrogen fluoride)
3. [CH-]=C([NH3+])C(C)CF; ΔE 71 kcal/mol  ([1,3] hydrogen shift)
4. CC1CCC1=N.F; ΔE 13 kcal/mol  (loss of hydrogen fluoride)
5. C=CC(=C)N.CF; ΔE 25 kcal/mol  (loss of fluoromethane)
6. C=C=N.CCCF; ΔE 30 kcal/mol